Computed reactant, transition state and product (gas phase, electronic energies; from a machine-learned potential, ±2 kJ/mol)

[BH3-]C(C#[O+])C(C)C → BC(C=O)C(C)C ([1,3] hydrogen shift)

Start (Å)
C -0.523 0.368 0.671
C -0.659 1.618 0.146
O -0.865 2.622 -0.352
C 0.558 -0.530 0.056
C 1.885 -0.359 0.784
C 0.716 -0.299 -1.440
H -0.539 0.407 1.758
H 0.188 -1.544 0.214
H 1.776 -0.531 1.854
H 2.276 0.650 0.639
H 2.621 -1.063 0.400
H 1.092 0.708 -1.640
H 1.441 -1.001 -1.849
H -0.227 -0.430 -1.965
B -2.210 -0.072 0.215
H -2.923 0.716 0.786
H -2.236 -1.187 0.667
H -2.279 -0.004 -0.985

Saddle point (Å), 35 kJ/mol above the start
C -0.552 0.056 0.707
C -0.889 1.364 0.340
O -0.709 2.408 -0.140
C 0.635 -0.617 0.027
C 1.942 -0.213 0.699
C 0.678 -0.340 -1.470
H -0.586 -0.066 1.787
H 0.481 -1.689 0.172
H 1.926 -0.435 1.765
H 2.114 0.859 0.579
H 2.785 -0.741 0.254
H 0.862 0.718 -1.664
H 1.488 -0.906 -1.928
H -0.254 -0.620 -1.954
B -2.179 -0.051 0.224
H -2.453 1.183 0.468
H -2.834 -0.631 1.036
H -2.364 -0.211 -0.945

Product (Å), -61 kJ/mol from the start
C -0.699 -0.004 0.609
C -0.876 1.484 0.704
O -0.242 2.310 0.093
C 0.553 -0.527 -0.102
C 1.844 -0.008 0.522
C 0.508 -0.235 -1.600
H -0.685 -0.331 1.674
H 0.531 -1.614 0.021
H 1.889 -0.243 1.586
H 1.923 1.071 0.406
H 2.708 -0.466 0.040
H 0.552 0.837 -1.784
H 1.351 -0.705 -2.105
H -0.408 -0.625 -2.049
B -2.048 -0.700 0.253
H -1.686 1.797 1.389
H -3.083 -0.191 0.550
H -2.043 -1.779 -0.248

Changing bonds at start, saddle and product (Å; atoms numbered as listed): B15–H16 1.21, 1.29, 2.77; C2–H16 2.52, 1.58, 1.11